Partners for N#C/C=C\C#N: lowest calculated barriers found (gas phase, no zero-point energy; relative to separate molecules; closed-shell steps only; ±0.6 kcal/mol)

barrier and reaction energy in kcal/mol
dimethylborane → CB(C)C(C#N)CC#N   8.7   -36.9
hydrazoic acid → N#C[C@@H]1N=NN[C@@H]1C#N   20.2   -15.1
formic acid → N#CCC(C#N)OC=O   40.1   -10.5
hydrazine → N#CC(C=C=N)NN   41.0   4.7
methanol → COC(C#N)CC#N   48.5   -16.3
silane → N#CCC=C=N[SiH3]   49.8   -21.9